Loss of hydrogen fluoride, calculated (electronic energies, gas phase; products apart; closed-shell steps only; ±0.6 kcal/mol)

barrier, reaction energy in kcal/mol
CO/C(=C/S)C1(F)CO1 | CO/C(C=S)=C1/CO1.F | 38.8 | 20.2
O=C1CC(O)(F)S1 | F.O=C1CC(=O)S1 | 40.9 | 0.8
OC(F)/C=C(\F)CS | F.O=C/C=C(\F)CS | 41.4 | 7.2
NC1=CCCNC1(F)Cl | F.NC1=CCCN=C1Cl | 42.0 | 6.8
CC(=C=O)C(C)(F)CC=N | CC(=C=O)/C(C)=C/C=N.F | 49.2 | 8.1
C[C@H]1SCC2=NOSN[C@]21F | CC1SCC2=NOSN=C21.F | 51.0 | 6.7
C=CPC(C)(F)CC | C=C/P=C(/C)CC.F | 51.6 | 10.9
CCCB1NC1F | CCCB1C=N1.F | 53.0 | 15.2
CC1(F)OPOP1 | C=C1OPOP1.F | 54.1 | 17.9
CC1(F)CNC/C1=C(\Cl)C#N | C=C1CNC/C1=C(\Cl)C#N.F | 55.9 | 13.6
NCC(=O)CCF | C=CC(=O)CN.F | 58.7 | 12.1
CC(C)(C)CC(=O)CCF | C=CC(=O)CC(C)(C)C.F | 59.0 | 12.2
O=C(O)CC(=O)CCF | C=CC(=O)CC(=O)O.F | 59.3 | 11.7
C/C=C(\CC(F)CC)OCC | C/C=C\C/C(=C\C)OCC.F | 61.2 | 16.3
CC(=C=O)C(C)(F)CC=N | C=C(CC=N)C(C)=C=O.F | 61.4 | 13.3
CS(=O)CC(=O)CCF | C=CC(=O)CS(C)=O.F | 61.6 | 12.3
C/C=C(\O)CCF | C=C/C(O)=C/C.F | 64.8 | 10.8
O=C(CC(F)F)CC1CCC1 | F.O=C(/C=C/F)CC1CCC1 | 65.8 | 19.7
N[C@H](CF)[C@@H](O)CO | C=C(N)C(O)CO.F | 69.4 | 7.0
O=C(CC(F)(F)F)CP(=O)(O)O | F.O=C(C=C(F)F)CP(=O)(O)O | 71.5 | 28.2
O=C(COO)CC(F)(F)F | F.O=C(C=C(F)F)COO | 73.1 | 31.0
O=C1[C@H]2C[C@@]12F | F.O=C1C2=C1C2 | 81.3 | 42.2